[R]NC(=O)NC=C ([1,3] hydrogen shift): computed barriers against R (gas phase, no zero-point energy; closed-shell steps only; lowest routes found; from a machine-learned potential, ±0.6 kcal/mol)

R = carbamoyl: C=CNC(=O)NC(N)=O → C=C/N=C(/O)NC(N)=O

| R | barrier (kcal/mol) | reaction energy (kcal/mol) |
|---|---|---|
| 4-fluorophenyl | 45 | +16 |
| fluoromethyl | 47 | +16 |
| methoxymethyl | 49 | +17 |
| methoxycarbonyl | 55 | +22 |
| carbamoyl | 56 | +23 |